Lowest calculated barriers found (gas phase, no zero-point energy; products apart; closed-shell steps only; ±0.6 kcal/mol)

From NC1=NC(=C=O)CC1
1. N=C1CCC(=C=O)N1; barrier 55 kcal/mol, energy change 7 kcal/mol
2. NC1=CCC(C=O)=N1; barrier 68 kcal/mol, energy change -4 kcal/mol
3. NC1=CCC=N1.[C-]#[O+]; barrier 74 kcal/mol, energy change 0 kcal/mol
4. CCC(=C=O)N=C=N; barrier 97 kcal/mol, energy change 19 kcal/mol